[1,4] hydrogen shift, calculated barrier (electronic energies, gas phase; closed-shell steps only)

(barrier; kJ/mol)
COC(C)C(=O)C(C)=S → CO/C(C)=C(\[O-])C(C)=[SH+]: 191 ± 9
NN=C=C1CCCO1 → N=N[C]C1CCCO1: 215 ± 2
C=C(N)/C(N)=C/OC → CO/C=C(\[NH-])C(C)=[NH2+]: 216 ± 2
CC1CC(O)=C=N1 → CC1=N[C]C(O)C1: 225 ± 9
CS(=O)c1cc(Cl)no1 → C[S+](O)C1=C=C(Cl)[N-]O1: 262 ± 3
C=C1C(C#N)=C(N)CCN1C → C[C-]1C(C#N)=C(N)CC=[N+]1C: 354 ± 3